Partners for C=NCC1CO1: lowest computed barriers found (gas phase, electronic energies; relative to separate molecules; closed-shell steps only)

| partner | products | barrier (kJ/mol) | reaction energy (kJ/mol) |
|---|---|---|---|
| methanethiol | CSN(C)CC1CO1 | 226 ± 9 | -44 ± 2 |
| diazomethane | C1CN(CC2CO2)N=N1 | 60 ± 3 | -127 ± 3 |
| hydrogen fluoride | FCNCC1CO1 | 137 ± 2 | -65 ± 2 |
| phosphine | C=NCC(C)OP | 271 ± 9 | -180 ± 2 |
| vinyl alcohol | O=CCCNCC1CO1 | 69 ± 3 | -112 ± 3 |